[1,4] hydrogen shift, calculated barrier and reaction energy (gas phase, electronic energies; closed-shell steps only; machine-learned potential)

barrier, reaction energy in kcal/mol
- C=C([SiH2-])C=[OH+] → CC(=[SiH2])C=O: 17 ± 2, -36 ± 1
- CC/C=N\N=C(/C)O → C=C(O)[N-]/[NH+]=C\CC: 41 ± 1, 28 ± 1
- CO/C([O-])=C\CF → [CH2-]OC(=O)CCF: 44 ± 1, 34 ± 1
- CC1=C(C)C(C)(N)PC1 → CC1=C(C)C(C)([NH3+])P[CH-]1: 52 ± 1, 52 ± 1
- C=NC(Cl)C(=C)/C(N)=C(\C)N → C=NC(Cl)/C(C)=C(\[NH-])C(C)=[NH2+]: 77 ± 2, 27 ± 2
- [C-]#[N+]CC=C=O → [C-]#[N+]/C=C\[C]O: 90 ± 1, 54 ± 1